[1,3] shift of a group: 12 computed examples (gas phase, no zero-point energy; closed-shell steps only; from a machine-learned potential)

reaction energy, barrier in kcal/mol
CC1=C=NOCCC1C | C[C@H]1CCO[C@]1(C)C#N | -75 ± 1 | 9 ± 2
O=C(F)OC1=C=CC=N1 | O=C(F)C1=CC=NC1=O | -74 ± 2 | 15 ± 2
CON=C=C(Cl)C1=CC1 | COC(Cl)(C#N)C1=CC1 | -52 ± 1 | 17 ± 2
C=C1CSN1C | CN=C1CSC1 | -17 ± 1 | 32 ± 2
NCS/C(O)=C\NS | N=CC(O)(S)SCN | -10 ± 1 | 36 ± 2
CC(S)=C1CSC1 | C=C1CSC1(C)S | 1 ± 1 | 41 ± 2
NOC1=CCCO1 | NOC(=O)C1CC1 | -16 ± 1 | 51 ± 1
C=CC1C=C1[C]O | O[C]C1=CC=CC1 | -54 ± 1 | 55 ± 1
CC=C=C(O)OC | C/C=C(\C)C(=O)O | -57 ± 1 | 56 ± 1
C=C(Cl)C1OC1(C)C | CC1(C)CC(Cl)=CO1 | -19 ± 1 | 57 ± 1
F[C@H]1OC(Br)=N[C@@H]1Cl | O=C(Br)N1[C@H](F)[C@H]1Cl | 17 ± 1 | 59 ± 1
CCOPC(C)(C)C#CF | CCOPC(C)=C=C(C)F | -22 ± 1 | 79 ± 2